Computed activation energies (gas phase, electronic energies; relative to separate molecules; closed-shell steps only)

reaction, barrier (kcal/mol)
CC[C@@H](C)C[C@@H](C)CO>>C=C(C)CC(C)CC.O  74.7 ± 0.4
CC[C@@H](C)C[C@@H](C)CO>>C=O.CCCC(C)CC  93.7 ± 0.4
C=CC(N)(N)N.N=c1ocno1>>C=CC(N)(N)N.N#CO/C=N\O  33.4 ± 0.8
C=CC(N)(N)N.N=c1ocno1>>C=CC(N)(N)NC1NOC(=N)O1  46.8 ± 0.8
C=CC(N)(N)N.N=c1ocno1>>CC(/N=c1\ocno1)C(N)(N)N  58.6 ± 0.8
C=CC(N)(N)N.N=c1ocno1>>NC(N)(N)CC/N=c1\ocno1  62.4 ± 0.8
O=C(O)CCC#CCl>>O=C1CC/C(=C\Cl)O1  65.9 ± 0.6
O=C(O)CCC#CCl>>OC(O)=CCC#CCl  75.4 ± 0.6
O=C(O)CCC#CCl>>CCC#CCl.O=C=O  76.9 ± 0.6
O=C(O)CCC#CCl>>O.O=C=CCC#CCl  79.9 ± 0.6
O=C(O)CCC#CCl>>O=C1CCC=C(Cl)O1  80.8 ± 0.6
O=C(O)CCC#CCl>>OC12CCC1=C(Cl)O2  83.2 ± 0.6
O=C(O)CCC#CCl>>O=C1CCC(Cl)=CO1  83.3 ± 0.6
CC(=O)OC#CCCl>>C=C=O.O=C=CCCl  42.0 ± 0.6
CC(=O)OC#CCCl>>C=C(Cl)[C]OC(C)=O  62.6 ± 2.1
CC(=O)OC#CCCl>>C=C(O)OC#CCCl  77.9 ± 0.6
CC(=O)OC#CCCl>>CC(=O)OC=C=CCl  109.5 ± 2.3
C/C(O)=[O+]/CC#N>>CC1=[O+]CC(=N)O1  27.4 ± 0.5
CCP(C)COC1C=C1>>C1=CC1.CCP(C)C=O  43.4 ± 0.7
CCP(C)COC1C=C1>>C1=CC=1.CCP(C)C=O.[H][H]  88.4 ± 0.6
CC(=O)NCC#CS(C)(=O)=O>>C=C=C(OC(C)=N)S(C)(=O)=O  45.0 ± 0.8
CC(=O)NCC#CS(C)(=O)=O>>CC(=O)NC=C=C=S(C)(=O)O  47.6 ± 0.8
CC(=O)NCC#CS(C)(=O)=O>>CC(=O)/[NH+]=C/C=C=S(C)(=O)[O-]  58.6 ± 0.8
CC(=O)NCC#CS(C)(=O)=O>>C/C(O)=N/CC#CS(C)(=O)=O  60.0 ± 0.8
CC(=O)NCC#CS(C)(=O)=O>>CC12NCC(=C=S(C)(=O)O1)O2  62.1 ± 0.8
CC(=O)NCC#CS(C)(=O)=O>>C=S(=O)(O)C#CCNC(C)=O  64.6 ± 0.8
CC(=O)NCC#CS(C)(=O)=O>>CC(=O)N1C/C1=C\S(C)(=O)=O  85.2 ± 0.8
C[C@@H]1O[C@@]1(C)C(F)=S>>C/C=[O+]\C(C)=C(/F)[S-]  44.2 ± 2.1
C[C@@H]1O[C@@]1(C)C(F)=S>>CC1=C(F)SC(C)O1  46.2 ± 0.6
C[C@@H]1O[C@@]1(C)C(F)=S>>C=C(C(F)=S)C(C)O  63.1 ± 0.7
C[C@@H]1O[C@@]1(C)C(F)=S>>C=CC(C)(O)C(F)=S  63.8 ± 0.6
C/N=C(\N)CC[SiH3]>>CN1[SiH2]CCC1N  43.0 ± 0.5
C/N=C(\N)CC[SiH3]>>C=NC(=N)CC[SiH3].[H][H]  65.4 ± 0.5
C/N=C(\N)CC[SiH3]>>CC[SiH3].CN=C=N  100.0 ± 0.5
CC(=O)OC#CCBr>>C=C=O.O=C=CCBr  41.9 ± 0.6
CC(=O)OC#CCBr>>C=C=C(Br)OC(C)=O  47.8 ± 0.6
CC(=O)OC#CCBr>>C=C(O)OC#CCBr  78.0 ± 0.6
CNC1(C)CNOC1>>CC1=CNOC1.CN  70.5 ± 0.6
CNC1(C)CNOC1>>C.C/N=C1/CNOC1  87.0 ± 2.1
CC(C)(C)C#CCCC(=O)O>>CC(C)(C)C#CCC=C=O.O  80.0 ± 0.5
CC(C)(C)C#CCCC(=O)O>>C#CCCC(=O)O.C=C(C)C  102.0 ± 0.5
CC(C)(C)C#CCCC(=O)O>>CC1(C)C/C1=C/CCC(=O)O  103.7 ± 0.5